Computed reactions and their energies (gas phase, electronic energies; products apart; machine-learned potential, ±0.6 kcal/mol)

Reactions of CC[C@](O)(OC)[C@@H](C)N
* CCC(=O)C(C)N.CO, energy change 14.3 kcal/mol
* C/C=C(\OC)C(C)N.O, energy change 24.8 kcal/mol
* C=CC(O)(CC)OC.N, energy change 21.8 kcal/mol
* CC.COC(=O)C(C)N, energy change 0.8 kcal/mol
* CCCC(O)(O)C(C)N, energy change -11.5 kcal/mol
Reactions of C#C[B-]1([O+]2PC23CC3)CC1=O
* C#CB1CC(=O)C2(CC2)PO1, energy change -115.2 kcal/mol
Reactions of N[C@H]1CS[C@@H](S)N1
* NC1CSC=N1.S, energy change 7.7 kcal/mol
* NC(CS)NC=S, energy change -1.3 kcal/mol
* N[C@H]1CS[C@@H]([S-])[NH2+]1, energy change 18.8 kcal/mol
* NC(CS)/N=C/S, energy change 8.2 kcal/mol
* N=CCSC(N)S, energy change 12.3 kcal/mol